Calculated start, saddle point and product (gas phase, no zero-point energy; from a machine-learned potential, ±4 kJ/mol)

N#CC(N)(F)Cc1ccc(N)cc1 → F.N#CC(=N)Cc1ccc(N)cc1 (loss of hydrogen fluoride)

23
reactant, positions in Å
C 2.09 1.04 0.80
N 3.27 1.80 0.68
C 1.20 1.69 1.79
N 0.50 2.21 2.55
C 1.39 0.89 -0.56
F 2.34 -0.25 1.29
C 0.11 0.11 -0.50
C -1.11 0.77 -0.36
C -2.30 0.07 -0.29
C -2.31 -1.32 -0.37
N -3.50 -2.04 -0.24
C -1.09 -1.99 -0.51
C 0.10 -1.28 -0.58
H 3.89 1.38 0.00
H 3.75 1.90 1.56
H 2.12 0.40 -1.21
H 1.23 1.90 -0.94
H -1.13 1.85 -0.29
H -3.24 0.60 -0.17
H -3.48 -2.95 -0.67
H -4.32 -1.53 -0.50
H -1.07 -3.07 -0.56
H 1.04 -1.81 -0.68

23
transition state, 198 kJ/mol above the reactant
C 2.03 1.26 0.68
N 3.31 1.44 0.79
C 1.22 1.59 1.83
N 0.59 1.91 2.75
C 1.33 1.07 -0.62
F 2.86 -0.79 0.35
C 0.06 0.26 -0.51
C -1.18 0.90 -0.45
C -2.35 0.17 -0.35
C -2.31 -1.22 -0.31
N -3.48 -1.97 -0.16
C -1.07 -1.86 -0.37
C 0.10 -1.13 -0.46
H 3.78 0.71 0.21
H 3.69 1.60 1.71
H 2.04 0.64 -1.32
H 1.08 2.09 -0.95
H -1.23 1.98 -0.48
H -3.30 0.68 -0.29
H -3.42 -2.91 -0.50
H -4.32 -1.50 -0.48
H -1.02 -2.94 -0.34
H 1.07 -1.61 -0.46

23
product, 3 kJ/mol relative to the reactant
C 1.87 1.41 0.79
N 2.93 0.78 1.11
C 1.17 2.25 1.75
N 0.63 2.94 2.50
C 1.24 1.29 -0.57
F 3.75 -0.99 -0.68
C 0.02 0.41 -0.48
C -1.26 0.95 -0.36
C -2.37 0.13 -0.25
C -2.23 -1.26 -0.25
N -3.34 -2.09 -0.08
C -0.95 -1.80 -0.37
C 0.16 -0.98 -0.48
H 3.56 -0.36 0.00
H 3.20 0.93 2.07
H 1.98 0.86 -1.24
H 0.97 2.28 -0.93
H -1.39 2.02 -0.36
H -3.36 0.57 -0.15
H -3.22 -3.02 -0.44
H -4.21 -1.68 -0.36
H -0.82 -2.88 -0.37
H 1.15 -1.42 -0.57

Bond lengths, start to saddle to product (Å; atoms in order): C1–F6 1.40, 2.23, 3.39; N2–H14 1.01, 1.04, 1.71; F6–H14 2.60, 1.77, 0.95